Computed reactant, transition state and product (gas phase, electronic energies; machine-learned potential, ±2 kJ/mol)

C=CC(CCl)N=C=O → O=C1C[C@H]2[C@@H](CCl)N12

Start (Å)
C -0.697 -1.606 0.702
C -0.388 -1.012 -0.447
C -0.213 0.467 -0.656
N 1.146 0.750 -1.107
C 2.210 0.255 -0.819
O 3.298 -0.131 -0.638
C -0.476 1.341 0.559
Cl -2.210 1.403 0.953
H -0.774 -2.682 0.758
H -0.901 -1.051 1.606
H -0.211 -1.611 -1.332
H -0.874 0.798 -1.458
H 0.055 0.970 1.432
H -0.159 2.357 0.348

Saddle point (Å), 205 kJ/mol above the start
C 0.287 -1.345 0.525
C -0.453 -0.862 -0.574
C -0.399 0.603 -0.713
N 1.052 0.539 -0.974
C 1.562 -0.449 -0.227
O 2.674 -0.872 -0.092
C -0.764 1.456 0.481
Cl -2.500 1.272 0.847
H 0.560 -2.389 0.553
H 0.122 -0.892 1.495
H -0.648 -1.465 -1.451
H -0.907 0.970 -1.601
H -0.209 1.179 1.372
H -0.576 2.501 0.259

Product (Å), 116 kJ/mol from the start
C 0.343 -1.395 0.417
C -0.400 -0.830 -0.779
C -0.492 0.627 -0.747
N 0.810 0.045 -1.194
C 1.460 -0.437 0.014
O 2.548 -0.179 0.422
C -0.579 1.443 0.508
Cl -2.285 1.534 1.025
H 0.659 -2.428 0.281
H -0.101 -1.271 1.402
H -0.901 -1.418 -1.532
H -1.003 1.078 -1.587
H -0.017 1.021 1.335
H -0.238 2.458 0.333

Bond lengths, start to saddle to product (Å; atoms in order): C1–C5 3.77, 1.73, 1.53; C2–N4 2.43, 2.09, 1.55